Addition: 15 computed examples (gas phase, electronic energies; relative to separate molecules; closed-shell steps only; from a machine-learned potential)

barrier, reaction energy in kcal/mol
CCN1SNN2C=C21.S=NCN1CN1 → CCN1SNN2[C@@H]1[C@@H]2S/N=C/N1CN1: -0.4 ± 2.2, -90.3 ± 2.2
N=C=C1COC1.N[C@@H]1C[C@H]1Br → [NH-]C([NH2+][C@@H]1C[C@H]1Br)=C1COC1: 20.2 ± 0.8, 13.9 ± 0.8
CO/C=C1/CO1.O/N=C(\O)Br → COCC1(N(O)C(=O)Br)CO1: 27.1 ± 0.8, -40.8 ± 0.8
CC1=C(F)OC1.O/N=C\S → C[C@@H]1CO[C@@]1(F)[C@@H](S)N=O: 30.1 ± 0.7, -16.9 ± 0.7
CC1=CCC1S.COn1oc(S)nc1=S → C=C1[C@@H](S[C@H]2N=C(S)ON2OC)C[C@@H]1S: 31.6 ± 1.1, -13.8 ± 1.1
Brc1ccoc1.O=C=C=CCBr → O=C(C#CCBr)[C@@H]1OC=C[C@H]1Br: 32.5 ± 0.8, -12.9 ± 0.9
N#C[C@@H]1N[C@H]1S.NC(=S)Cl → N=C(Cl)SC(=N)[C@@H]1N[C@H]1S: 34.1 ± 0.8, 0.4 ± 0.7
C/C(Br)=C(\N)F.C=C(N)C(C)F → C=C(Br)[C@@](N)(F)[C@](C)(N)[C@H](C)F: 35.4 ± 0.8, -21.5 ± 0.8
C/C=C\N.O=C(F)SSF → C=C[C@@H](N)[C@](O)(F)SSF: 36.0 ± 0.7, -5.0 ± 0.7
C=C(O)/N=C/C.CNC(=N)F → C=C(O)NC(C)N/C(F)=N\C: 37.7 ± 0.8, -9.1 ± 0.8
NC1=NCC1=S.OC(Cl)CCCl → NC1=NC[C@@]1(S)O[C@H](Cl)CCCl: 37.7 ± 0.8, -10.3 ± 0.8
C=C(N)C(=N)N.CC(=S)C1=CC1 → C=C(N)C(=N)NSC(C)C1=CC1: 39.8 ± 0.8, -5.5 ± 0.8
O=C(F)/C=C\F.ON1NN1 → OC(F)(/C=C\F)ON1NN1: 42.0 ± 0.7, -0.7 ± 0.7
C[SiH2]/C=C/O.N=C(N)CS → C[SiH2]CC(O)NC(=N)CS: 42.6 ± 0.7, -20.1 ± 0.7
NC(=O)/C=C\Cl.O=C1CN=C1Br → NC(O)(/C=C\Cl)OC1=CN=C1Br: 59.4 ± 0.8, 48.9 ± 0.8